Loss of hydrogen fluoride, calculated reaction energy and barrier (electronic energies, gas phase; products apart; closed-shell steps only; ±0.6 kcal/mol)

reaction energy, barrier in kcal/mol
- CCNC(F)NC → CC/N=C/NC.F: +8.2, 25.9
- CCCC(F)NC → CCC/C=N\C.F: +17.4, 41.3
- CCC1=C(C)C(F)(F)NC1 → CCC1=C(C)C(F)=NC1.F: +11.3, 41.8
- BCC1(F)CO1 → B/C=C1\CO1.F: +15.3, 52.8
- NC1(F)CC[SiH2]C1=O → F.[NH2+]=C1CC[SiH]=C1[O-]: +36.1, 53.8
- CCCOC(=O)C(F)[SiH3] → CCCOC(=O)C=[SiH2].F: +19.3, 73.4